Calculated reactions, lowest barriers found (gas phase, electronic energies; products apart; closed-shell steps only)

reaction, reaction energy, barrier (kcal/mol)
CCC(C)(N)N/C=C(\C)F -> CC(F)C=N.CCC(C)=N | 10 ± 1 | 45 ± 1
CCC(C)(N)N/C=C(\C)F -> CC/C(C)=N/C=C(\C)F.N | 7 ± 1 | 53 ± 1
CCC(C)(N)N/C=C(\C)F -> C/C(F)=C\N.CCC(C)=N | 14 ± 1 | 59 ± 1
O=C1N=C2CCC(Br)(C2)O1 -> C=C(CCC(=O)Br)N=C=O | -27 ± 1 | 22 ± 1
O=C1N=C2CCC(Br)(C2)O1 -> Br.O=C=N[C@@]12CC(=O)[C@@H]1C2 | 11 ± 1 | 66 ± 2
C=C(CC)C(C)PNC -> C/C=C(\C)CC.CN=P | 30 ± 1 | 41 ± 1
C=C(CC)C(C)PNC -> C=C(CC)C(C)=P.CN | 27 ± 1 | 60 ± 1
C=C(CC)C(C)PNC -> C.C=C(/C=P\NC)CC | 12 ± 1 | 85 ± 2
C=C=C=C(CC)C(C)(C)Br -> Br.C=C=C=C(CC)C(=C)C | 19 ± 1 | 41 ± 1
C=C=C=C(CC)C(C)(C)Br -> C=C(C)Br.C=CC#CCC | 19 ± 1 | 64 ± 1
CCC1=NCCCC1=O -> CCC1=NCCC=C1O | 9 ± 1 | 71 ± 1
CCC1=NCCCC1=O -> C/C=C1\NCCCC1=O | 4 ± 1 | 71 ± 1
CCC1=NCCCC1=O -> C=C.C=NC(=C=O)CC | 59 ± 1 | 74 ± 1
CCC1=NCCCC1=O -> CCC1=C(O)CCC=N1 | 9 ± 1 | 75 ± 1
CCC1=NCCCC1=O -> C=CC(=O)C(CC)N=C | 26 ± 1 | 97 ± 1
CCC1=NCCCC1=O -> CC/C=N\C(=C=O)CC | 30 ± 1 | 111 ± 1
CC1=NCC(O)C=N1 -> C=N/C(C)=N\C=C/O | 14 ± 1 | 39 ± 1
CC1=NCC(O)C=N1 -> C=N/C(C)=N\C=C\O | 19 ± 1 | 40 ± 1
CC1=NCC(O)C=N1 -> CC1=NCC2(O)CN12 | 10 ± 1 | 55 ± 1
CC1=NCC(O)C=N1 -> CC1=N[C@@H]2[C@@H](O)[C@@H]2N1 | 9 ± 1 | 64 ± 1
CC1=NCC(O)C=N1 -> CC1=NC[C@@H]2O[C@@H]2N1 | 5 ± 1 | 65 ± 1
CC1=NCC(O)C=N1 -> C/N=C(C)\N=C/C=O | 14 ± 1 | 94 ± 1